Calculated reactions (gas phase, electronic energies; closed-shell steps only)

product, barrier (kcal/mol)

From CC(=O)[n+]1ccccc1
CC1=[N+]2C=CC(C=C2)O1	72.0 ± 0.7  (ring closure (ring of 6))
CC(=[OH+])/C=C\C=C/C#N	98.6 ± 0.7

* * *

From CCOC(O)CBr
CCO.O=CCBr	45.6 ± 0.5  (loss of ethanol)
CCOC(Br)CO	57.0 ± 0.6
Br.C=C(O)OCC	68.9 ± 0.5  (loss of hydrogen bromide)
CCO/C=C/Br.O	71.6 ± 0.5  (loss of water)
CCO.O/C=C/Br	73.1 ± 0.5  (loss of ethanol)
CBr.CCOC=O	79.5 ± 0.5  (loss of bromomethane)

* * *

From NC1=CC(=O)C(=C=S)C1
N=C1CC(=O)C(=C=S)C1	75.1 ± 0.6  ([1,3] hydrogen shift)
NC1=CC(=O)C(C=S)=C1	78.8 ± 0.7  ([1,3] hydrogen shift)
CC(=C=S)C(=O)C=C=N	100.4 ± 0.6
N=C1C=C(O)C(=C=S)C1	102.0 ± 0.6  ([1,5] hydrogen shift)
NC1=CC(=C=S)C(O)=C1	111.6 ± 0.6  ([1,5] hydrogen shift)

* * *

From C[C@]12C[C@H](COC1=O)O2
C=C(C)C(=O)OCC=O	57.2 ± 2.0
C=CCOC(=O)C(C)=O	60.5 ± 0.4
CC1(O)CC=COC1=O	71.1 ± 0.4
CC1=CC(O)COC1=O	86.3 ± 0.4
C[C@@]1(C=O)C[C@H](C=O)O1	87.7 ± 0.4

* * *

From CC(=O)C(=O)C(C)(N)CO
C[C@@]1(N)CO[C@](C)(O)C1=O	39.4 ± 0.7
CC(=O)[C@]1(O)N[C@@]1(C)CO	58.2 ± 0.7
CC(=O)[C@]1(O)N[C@]1(C)CO	59.1 ± 0.7
C=C(N)CO.CC(=O)C=O	72.8 ± 0.7
CC(N)(CO)C(=O)CC=O	81.3 ± 2.1
C=O.CC(=O)C(=O)C(C)N	93.9 ± 0.7  (loss of formaldehyde)
CC(=N)C(=O)C(C)=O.CO	106.8 ± 0.7  (loss of methanol)

* * *

From C/C=C/CN(N)CO
C/C=C/CNN.C=O	41.7 ± 0.6  (loss of formaldehyde)
C/C=C/C=N\CO.N	67.0 ± 0.6  (loss of ammonia)

* * *

From C#COCCON
C=C=O.C=CON	34.1 ± 0.5  (loss of ketene)
C#CO.C=CON	64.0 ± 0.5
NOCCC=C=O	65.1 ± 0.5  ([1,3] shift of a group)

* * *

From CS[C@H]1C[C@H]1F
C=C(F)CSC	65.9 ± 0.5
CS/C=C(/C)F	66.2 ± 0.4
CS/C(C)=C\F	72.1 ± 0.4
C=C(CF)SC	72.9 ± 0.4
CSC1C=C1.F	79.6 ± 0.4  (loss of hydrogen fluoride)
CSC1(F)CC1	96.1 ± 0.5